Computed reactions, easiest found (electronic energies, gas phase; products apart; ±0.6 kcal/mol)

# CC/C(COC)=C(\C)S
- C=C(CC)C(C)=S.CO: Ea = 29.4 kcal/mol, ΔE +9.7 kcal/mol